[1,5] hydrogen shift: 6 computed examples (gas phase, no zero-point energy; closed-shell steps only; from a machine-learned potential, ±0.6 kcal/mol)

reaction energy, barrier in kcal/mol
S/C=N\C=C\Cl → S=C/N=C\CCl: 0, 27
CC(=O)/N=C1/CCCOC1 → C/C(O)=N/C1=COCCC1: 3, 31
CCC/C=N\C(C)=C(/S)OC → CC/C=C/N=C(/C)C(S)OC: 0, 42
C=CC(N)C#CN → C=CC([NH3+])C#C[NH-]: 41, 51
CC1=C(N=C=O)C1F → CC1=C(F)C/1=N\C=O: 19, 74
O=C=Cc1cccs1 → O=C=C=C1C=CCS1: 21, 109